Loss of hydrogen cyanide, calculated (gas phase, no zero-point energy; products apart; closed-shell steps only; from a machine-learned potential, ±3 kJ/mol)

(barrier, reaction energy; kJ/mol)
C/C(=C/SC#N)CO>>C#N.C/C(C=S)=C\O  189  48
C=NOC1(Cl)COCC1=O>>C#N.O=C1COCC1(O)Cl  212  -125
C/C=C(/C)C(Br)(C=N)CC>>C#N.CC/C(C)=C(\Br)CC  204  24
C=NC(C)/C=C(\C)OC>>C#N.C/C=C/C(C)OC  202  24
N=CCN(F)C=O>>C#N.CN(F)C=O  428  33
N=COC(=O)C=N>>C#N.N=CC(=O)O  103  8
CC(=N)N(C=N)C(C)N>>C#N.CC(=N)NC(C)N  305  37
C/C(=C/SC#N)CO>>C#N.C/C(C=S)=C/O  200  30
OC[SiH2]/N=C\Cl>>C#N.OC[SiH2]Cl  140  -29
C=C=C(N=C)SCNS>>C#N.CC#CSCNS  196  -4
C=NC(C)(F)C#CC1CC1>>C#N.CC(F)=C=CC1CC1  190  30
C=CC(C#CC)N=C>>C#N.CC#C/C=C/C  175  -19